Addition, calculated barrier (electronic energies, gas phase; relative to separate molecules; closed-shell steps only)

barrier in kcal/mol
CC(C)ON.NOOCC=O>>CC(C)(ON)C(O)COON  74.6 ± 0.8
CS(=O)C1=CC1.c1c[nH]cn1>>[CH2-][S+](OC1CN=CN1)C1=CC1  69.1 ± 0.8
CC(=O)OC1=CC1.[N-]=[N+]=N>>CC(=O)OC1(N=[N+]=[N-])CC1  16.9 ± 0.7
CC#CC1=CC1.CS>>CSC(C)=C=C1CC1  38.0 ± 0.6
Br.COC(=O)C1=CC1>>COC(=O)[C@H]1C[C@@H]1Br  31.9 ± 0.6
CC(=O)O.O=CC1=CC1>>CC(=O)OC(O)C1=CC1  10.6 ± 0.4
Br.C#CC1=CC1>>BrC=C=C1CC1  27.6 ± 2.0
CC(=O)O.SC1=CC1>>CC(O)OC1(S)C=C1  50.0 ± 0.6
C=CN(C)C.OC1=CC1>>CC(N(C)C)C1(O)C=C1  33.1 ± 0.6
O=C(O)C1=CC1.c1cc[nH]c1>>O=C(O)C1(C2C=CN=C2)CC1  39.6 ± 0.8
Br.O=CC1=CC1>>O=C[C@H]1C[C@@H]1Br  30.9 ± 0.4
CC1=CC1.c1cc[nH]c1>>CC1(n2cccc2)CC1  56.4 ± 0.7
C=C(NC)NC.C=C1[SiH2]C1F>>CNC(C)(/C=C1/[SiH2]C1F)NC  42.3 ± 0.8
O=CO.OCCC1=CC1>>OC(O)OCCC1=CC1  39.5 ± 0.4